Lowest calculated barriers found (gas phase, no zero-point energy; reactants and products apart; closed-shell steps only; machine-learned potential)

reaction, barrier, reaction energy (kcal/mol)
N#CNOCO.O/N=C\C1=CO1 >> N=C(NOCO)C(N=O)C1=CO1  31.8 ± 0.8  -1.6 ± 0.9
N[C@H]1O[C@@H]2CC[C@@]1(F)CP2 >> N[C@@H](O)[C@@]1(F)CCC=PC1  54.3 ± 0.7  0.7 ± 0.7
N[C@H]1O[C@@H]2CC[C@@]1(F)CP2 >> N=C[C@@]1(F)CC[C@@H](O)PC1  57.5 ± 0.7  5.9 ± 0.7
N[C@H]1O[C@@H]2CC[C@@]1(F)CP2 >> N[C@@H](O)[C@@]1(F)CC=CPC1  77.0 ± 0.7  2.0 ± 0.7
N[C@H]1O[C@@H]2CC[C@@]1(F)CP2 >> F.N=C1O[C@@H]2CC[C@H]1CP2  79.5 ± 0.8  3.0 ± 0.7
CC(=C=O)O/C(C)=N\CN >> CC1(C=O)C/C(=N/CN)O1  49.9 ± 2.1  -14.1 ± 0.7
CC(=C=O)O/C(C)=N\CN >> C=C=NCN.CC(O)=C=O  58.5 ± 0.7  32.4 ± 0.7
CC(=C=O)O/C(C)=N\CN >> C=C=C=O.CC(=O)NCN  61.0 ± 0.7  5.0 ± 0.7
C=C(C=O)/C=C\C#CC >> CC1=C=C[C@H]2C[C@@]12C=O  67.6 ± 2.0  44.9 ± 2.0
NC#CC(=O)C1CCC1 >> N=C=C=C(O)C1CCC1  45.3 ± 0.6  6.3 ± 0.6
NC#CC(=O)C1CCC1 >> C1=CCC1.NC=C=C=O  51.0 ± 0.6  20.7 ± 0.7
NC#CC(=O)C1CCC1 >> N[C][C@H]1C(=O)[C@@H]2C[C@H]1C2  62.7 ± 2.1  4.6 ± 0.6
NC#CC(=O)C1CCC1 >> NC#CC(O)=C1CCC1  69.5 ± 0.6  11.5 ± 0.6
NC#CC(=O)C1CCC1 >> N=C=CC(=O)C1CCC1  75.9 ± 0.6  -15.6 ± 0.6
B/N=C(\C)N.CCC1=CN1N >> BN(C(C)=N)[C@H]1[C@H](CC)N1N  12.7 ± 0.8  -65.9 ± 0.8
C=CCOC(=O)CBr >> CC1CO/C(=C/Br)O1  59.4 ± 0.6  11.0 ± 0.6
C=CCOC(=O)CBr >> C/C=C\OC(=O)CBr  62.2 ± 0.6  -2.8 ± 0.6
C=CCOC(=O)CBr >> C=C=C.O=C(O)CBr  63.6 ± 0.6  25.3 ± 0.6
C=CCOC(=O)CBr >> C=CCO/C(O)=C\Br  70.8 ± 0.6  27.9 ± 0.6
C=CCOC(=O)CBr >> O=CCCC(=O)CBr  72.8 ± 0.6  -5.7 ± 0.6
C=CCOC(=O)CBr >> BrC=C1OCCCO1  73.5 ± 0.6  16.2 ± 0.6
C=CCOC(=O)CBr >> OC1(CBr)CC=CO1  74.8 ± 0.6  -1.6 ± 0.6
C=CC(C=C)OC(C)=O >> C=C/C=C/COC(C)=O  41.8 ± 0.4  -4.9 ± 0.4
C=CC(C=C)OC(C)=O >> C=C[C@H]1C[C@@H]1OC(C)=O  59.3 ± 0.4  6.1 ± 0.4
C=CC(C=C)OC(C)=O >> C=C=O.C=CC(O)C=C  75.9 ± 0.4  39.5 ± 0.4
C=CC(C=C)OC(C)=O >> CC(=O)OC1C=CCC1  104.5 ± 0.4  -20.6 ± 0.4